Calculated reaction energies (gas phase, no zero-point energy; products apart; ±0.7 kcal/mol)

NC(=O)OC1(F)C=CCO1
- NC(=O)OC1C=C(F)OC1: reaction energy 7.7 kcal/mol  ([3,3] sigmatropic shift)
- N=C(O)OC1(F)C=CCO1: reaction energy 19.3 kcal/mol  ([1,3] hydrogen shift)
- N=C=O.OC1(F)C=CCO1: reaction energy 17.6 kcal/mol  (loss of isocyanic acid)
- FC1=C=CCO1.NC(=O)O: reaction energy 68.5 kcal/mol
- NC(=O)O[C@@]12OC[C@@H]1[C@@H]2F: reaction energy 46.7 kcal/mol
- NC(=O)OC/C=C\C(=O)F: reaction energy -5.7 kcal/mol
- N=C1O[C@@H]2CCO[C@]2(F)O1: reaction energy 8.7 kcal/mol
- N[C@@H]1O[C@H]2C=CO[C@@]2(F)O1: reaction energy 20.9 kcal/mol